Partners for CC(Cl)CF: lowest calculated barriers found (electronic energies, gas phase; reactants and products apart; closed-shell steps only; from a machine-learned potential)

| partner | products | barrier (kJ/mol) | reaction energy (kJ/mol) |
|---|---|---|---|
| silane | CC(C)Cl.F[SiH3] | 290 ± 2 | -215 ± 2 |
| 1-methoxybutadiene | COC/C=C\CC(C)(Cl)CF | 243 ± 9 | -71 ± 3 |
| formonitrile oxide | O/N=C\CC(Cl)CF | 207 ± 2 | -135 ± 2 |
| methylborane | CBCC(Cl)CF.[H][H] | 111 ± 2 | +14 ± 2 |
| hydroxyborane | C[C@@H](Cl)[C@H](F)BO.[H][H] | 188 ± 2 | +11 ± 2 |
| methanol | COC(C)CF.Cl | 231 ± 2 | +11 ± 2 |